Computed barriers and reaction energies (electronic energies, gas phase; reactants and products apart; closed-shell steps only; machine-learned potential)

reactant: N[C@@H]1NCN([C:2]#[N:3])[C@H]1S[BH2:1]
product: N[C@@H]1NCN2[C@H]1S[BH:1][N:3]=[CH:2]2
bonds: broken B1–H4; formed B1–N3, C2–H4
barrier: 37.9 ± 0.7 kcal/mol
reaction energy: -32.6 ± 0.7 kcal/mol

reactant: BS[C@@H]1N(C#N)C[NH:3][C@H:1]1[NH2:2]
product: BSC1N(C#N)C[N:3]=[CH:1]1.[NH3:2]
bonds: broken C1–N2, N3–H4; formed N2–H4
barrier: 56.8 ± 0.7 kcal/mol
reaction energy: 11.1 ± 0.7 kcal/mol

reactant: BS[C@@H]1N(C#N)C[NH:3][C@H:1]1[NH2:2]
product: BSC(N(C#N)C[NH2:3])[CH:1]=[NH:2]
bonds: broken C1–N3, N2–H4; formed N3–H4
barrier: 59.2 ± 0.7 kcal/mol
reaction energy: 13.4 ± 0.7 kcal/mol

reactant: BS[C@@H:1]1N(C#N)C[NH:3][C@H:2]1N
product: BS[CH2:1]N(C#N)C/[N:3]=[CH:2]/N
bonds: broken C1–C2, N3–H4; formed C1–H4
barrier: 66.0 ± 0.7 kcal/mol
reaction energy: 2.8 ± 0.7 kcal/mol

* * *

reactant: C=N[N:1]1C(C)CC(=O)[O:2]1
product: C=[N+]=[N:1]C(C)CC([O-])=[O:2]
bonds: broken N1–O2
barrier: 30.4 ± 0.6 kcal/mol
reaction energy: 22.7 ± 0.6 kcal/mol

reactant: C=NN1OC(=[O:1])[CH2:2]C1C
product: C=NN1OC([OH:1])=[CH:2]C1C
bonds: broken C2–H3; formed O1–H3
barrier: 80.1 ± 0.7 kcal/mol
reaction energy: 26.2 ± 0.6 kcal/mol

* * *

reactant: ClNC(=[CH2:1])[OH:2].N=CCN=[C:4]=[NH:3]
product: N=CC/N=[C:4](\[CH2:1]C(NCl)=[O:2])[NH2:3]
bonds: broken O2–H5; formed C1–C4, H5–N3
barrier: 10.5 ± 0.8 kcal/mol
reaction energy: -50.3 ± 0.8 kcal/mol

reactant: N=CCN=[C:4]=[NH:3].OC(=[CH2:1])[NH:2]Cl
product: N=CC/N=[C:4](\[CH2:1]/C(O)=[N:2]\Cl)[NH2:3]
bonds: broken N2–H5; formed C1–C4, H5–N3
barrier: 21.9 ± 0.8 kcal/mol
reaction energy: -39.6 ± 0.8 kcal/mol

* * *

reactant: C#C[C:1](C)(N=C(C)[CH3:3])[F:2]
product: C#C/[C:1](C)=N/C(C)=[CH2:3].[FH:2]
bonds: broken C1–F2, C3–H4; formed F2–H4
barrier: 48.5 ± 0.7 kcal/mol
reaction energy: 13.6 ± 0.6 kcal/mol

reactant: CC(=[N:3]C(C)(F)[C:2]#[CH:1])[CH3:4]
product: CC([N:3]1C(C)(F)[C:2]1=[CH2:1])=[CH2:4]
bonds: broken C4–H5; formed C1–H5, C2–N3
barrier: 52.2 ± 0.6 kcal/mol
reaction energy: 7.1 ± 0.6 kcal/mol

reactant: C#[C:1][C:2](C)(F)N=C(C)[CH3:3]
product: C#[CH:1].CC(/N=[C:2](/C)F)=[CH2:3]
bonds: broken C1–C2, C3–H4; formed C1–H4
barrier: 56.6 ± 0.6 kcal/mol
reaction energy: 18.7 ± 0.6 kcal/mol

reactant: CC(=NC(C)(F)[C:2]#[CH:1])[CH3:3]
product: CC1=NC(C)(F)[C:2](=[CH2:1])[CH2:3]1
bonds: broken C3–H4; formed C1–H4, C2–C3
barrier: 77.4 ± 2.1 kcal/mol
reaction energy: -38.2 ± 0.6 kcal/mol

reactant: C#C[C:1](F)(N=C(C)[CH3:3])[CH3:2]
product: C#C/[C:1](F)=N/C(C)=[CH2:3].[CH4:2]
bonds: broken C1–C2, C3–H4; formed C2–H4
barrier: 78.8 ± 0.6 kcal/mol
reaction energy: 20.1 ± 0.6 kcal/mol

reactant: CC(=[N:3]C(C)(F)[C:2]#[CH:1])[CH3:4]
product: CC([N:3]1C(C)(F)[CH:2]=[CH:1]1)=[CH2:4]
bonds: broken C4–H5; formed C1–N3, C2–H5
barrier: 112.9 ± 0.9 kcal/mol
reaction energy: 0.0 ± 0.6 kcal/mol

* * *

reactant: N[C@@H](Br)[C@:1]1([Br:2])C=C[CH2:3][C@@H]1S
product: N[C@@H](Br)[C:1]1=CC=[CH:3][C@@H]1S.[BrH:2]
bonds: broken C1–Br2, C3–H4; formed Br2–H4
barrier: 30.4 ± 0.7 kcal/mol
reaction energy: 20.4 ± 0.7 kcal/mol

reactant: N[C@@H](Br)[C@:1]1([Br:2])C=CC[C@@H:3]1S
product: NC(Br)[C:1]1=[C:3](S)CC=C1.[BrH:2]
bonds: broken C1–Br2, C3–H4; formed Br2–H4
barrier: 34.0 ± 0.7 kcal/mol
reaction energy: 11.4 ± 0.7 kcal/mol

reactant: N[C@@H](Br)[C@@]1(Br)[C@@H]([SH:3])C[CH:2]=[CH:1]1
product: N[C@@H](Br)[C@@]1(Br)[C@@H]2C[CH2:2][C@H:1]1[S:3]2
bonds: broken S3–H4; formed C1–S3, C2–H4
barrier: 57.3 ± 2.2 kcal/mol
reaction energy: 6.3 ± 0.7 kcal/mol

reactant: S[C@H]1C[CH:4]=C[C@@:3]1(Br)[C@H:2](Br)[NH2:1]
product: Br[CH:2]=[NH:1].SC1C[CH2:4]C=[C:3]1Br
bonds: broken N1–H5, C2–C3; formed C4–H5
barrier: 70.3 ± 0.7 kcal/mol
reaction energy: 21.9 ± 0.7 kcal/mol

reactant: N[C@@H](Br)[C@:1]1(Br)C=CC[C@@H:2]1[SH:3]
product: N[C@@H](Br)[C@H:1](Br)/C=C\C[CH:2]=[S:3]
bonds: broken C1–C2, S3–H4; formed C1–H4
barrier: 81.2 ± 0.7 kcal/mol
reaction energy: 16.4 ± 0.7 kcal/mol

* * *

reactant: CC(C(Cl)=[CH2:1])=[S:2]
product: CC1=C(Cl)[CH2:1][S:2]1
bonds: formed C1–S2
barrier: 28.7 ± 0.4 kcal/mol
reaction energy: -1.0 ± 0.4 kcal/mol

reactant: C[C:3]([C:2](Cl)=[CH2:1])=[S:4]
product: C[C@@:3]12[CH2:1][C@@:2]1(Cl)[S:4]2
bonds: formed C1–C3, C2–S4
barrier: 58.4 ± 2.0 kcal/mol
reaction energy: 26.8 ± 0.4 kcal/mol

reactant: C=[C:1]([Cl:2])[C:3](C)=[S:4]
product: C=[C:1]1[C:3](C)([Cl:2])[S:4]1
bonds: broken C1–Cl2; formed C1–S4, Cl2–C3
barrier: 58.5 ± 0.5 kcal/mol
reaction energy: 8.6 ± 0.4 kcal/mol

reactant: C=C(Cl)C([CH3:1])=[S:2]
product: C=C(Cl)C(=[CH2:1])[SH:2]
bonds: broken C1–H3; formed S2–H3
barrier: 58.9 ± 0.4 kcal/mol
reaction energy: 3.4 ± 0.4 kcal/mol

reactant: ClC(C([CH3:2])=[S:3])=[CH2:1]
product: Cl/C(=C1/[CH2:2][S:3]1)[CH3:1]
bonds: broken C2–H4; formed C1–H4, C2–S3
barrier: 65.1 ± 2.0 kcal/mol
reaction energy: 7.3 ± 0.4 kcal/mol

reactant: CC(=S)[C:2](=[CH2:1])[Cl:3]
product: CC(=S)[C:2]#[CH:1].[ClH:3]
bonds: broken C1–H4, C2–Cl3; formed Cl3–H4
barrier: 79.2 ± 0.4 kcal/mol
reaction energy: 30.8 ± 0.4 kcal/mol

* * *

reactant: CC([CH2:3][CH:2](C)C(N)=[CH2:1])=[S:4]
product: CC(=[CH2:3])[S:4][CH2:1]/C(N)=[CH:2]/C
bonds: broken C2–C3; formed C1–S4
barrier: 27.0 ± 0.6 kcal/mol
reaction energy: 2.8 ± 0.6 kcal/mol

reactant: CC(CC([CH3:3])=[S:4])[C:2](N)=[CH2:1]
product: C[C@@H]1CC(=[CH2:3])[S:4][C@@:2]1(N)[CH3:1]
bonds: broken C3–H5; formed C1–H5, C2–S4
barrier: 37.6 ± 0.6 kcal/mol
reaction energy: -14.5 ± 0.6 kcal/mol

reactant: CC([CH2:3]C(C)[C:2](N)=[CH2:1])=[S:4]
product: CC1=[CH:3][C@@H](C)[C@:2](N)([CH3:1])[S:4]1
bonds: broken C3–H5; formed C1–H5, C2–S4
barrier: 45.5 ± 0.6 kcal/mol
reaction energy: -16.9 ± 0.6 kcal/mol

reactant: C=C(N)[CH:1]([CH3:2])[CH2:3]C(C)=[S:4]
product: C=C(N)[CH:1]=[CH2:2].CC(=[CH2:3])[SH:4]
bonds: broken C1–C3, C2–H5; formed S4–H5
barrier: 46.5 ± 0.6 kcal/mol
reaction energy: 25.9 ± 0.6 kcal/mol

reactant: C=C(N)C(C)CC([CH3:1])=[S:2]
product: C=C(N)C(C)CC(=[CH2:1])[SH:2]
bonds: broken C1–H3; formed S2–H3
barrier: 60.2 ± 0.6 kcal/mol
reaction energy: 4.3 ± 0.6 kcal/mol

* * *

reactant: CC1NN1C[PH2:3].C[C:1]#[C:2]n1cccn1
product: CC1NN1C[PH:3]/[C:2](n1cccn1)=[CH:1]/C
bonds: broken P3–H4; formed C1–H4, C2–P3
barrier: 49.0 ± 1.1 kcal/mol
reaction energy: -46.5 ± 1.0 kcal/mol